Calculated reaction path (electronic energies, gas phase; ±3 kJ/mol)

COC[SH+]Cc1ccco1 → COCSCC1C=CC=[O+]1 ([1,3] hydrogen shift)

Reactant (Å):
C -0.641 1.137 0.170
S -1.235 0.207 -1.308
C -0.716 0.262 1.350
C -1.468 0.268 2.479
C -1.036 -0.860 3.244
C -0.074 -1.470 2.515
O 0.140 -0.801 1.343
H 0.373 1.447 -0.077
H -1.298 1.996 0.263
H -0.641 -0.955 -0.988
H -2.221 0.991 2.742
H -1.397 -1.171 4.209
H 0.535 -2.341 2.674
C 0.013 0.751 -2.629
O 1.268 0.893 -2.146
C 2.005 -0.327 -1.993
H -0.105 -0.006 -3.407
H -0.375 1.715 -2.951
H 1.642 -0.889 -1.130
H 3.033 -0.036 -1.819
H 1.934 -0.927 -2.899

Transition state (Å), 130 kJ/mol above it:
C -0.443 1.427 0.174
S -1.412 0.684 -1.200
C -0.486 0.277 1.143
C -1.433 -0.086 2.114
C -0.805 -0.980 2.989
C 0.494 -1.074 2.557
O 0.719 -0.307 1.486
H 0.575 1.577 -0.183
H -0.880 2.353 0.533
H -1.040 -0.417 0.059
H -2.462 0.236 2.127
H -1.240 -1.502 3.822
H 1.324 -1.669 2.895
C -0.171 0.752 -2.608
O 1.128 0.650 -2.205
C 1.578 -0.684 -1.977
H -0.503 -0.045 -3.278
H -0.329 1.728 -3.057
H 1.029 -1.146 -1.154
H 2.627 -0.609 -1.716
H 1.460 -1.282 -2.880

Product (Å), at 17 kJ/mol:
C 0.160 0.746 0.285
S -1.183 0.527 -0.906
C 0.062 -0.389 1.298
C -1.159 -0.399 2.131
C -0.820 -0.247 3.435
C 0.593 -0.156 3.450
O 1.131 -0.237 2.295
H 1.109 0.658 -0.243
H 0.098 1.705 0.798
H 0.248 -1.350 0.815
H -2.150 -0.498 1.713
H -1.459 -0.198 4.299
H 1.264 -0.033 4.291
C -0.251 1.065 -2.395
O 0.873 0.303 -2.648
C 0.580 -0.946 -3.266
H -0.986 1.028 -3.202
H 0.068 2.090 -2.230
H -0.022 -1.574 -2.607
H 1.531 -1.425 -3.467
H 0.044 -0.787 -4.203

Changing bonds at start, saddle and product (Å; atoms numbered as listed): S2–H10 1.34, 1.71, 2.92; C3–H10 2.64, 1.40, 1.09


C/C=C/C=C/N → C[C@@H]1C=C[C@H]1N (ring closure (ring of 4))

Reactant (Å):
C -0.375 1.214 0.325
C -0.157 0.023 0.894
C -0.031 -1.246 0.176
C 0.574 -1.365 -1.015
N 0.752 -2.557 -1.714
C -0.431 2.509 1.071
H -0.527 1.257 -0.749
H -0.067 -0.020 1.976
H -0.423 -2.137 0.656
H 1.044 -0.503 -1.470
H 0.838 -2.447 -2.709
H 0.093 -3.282 -1.480
H -0.279 2.354 2.137
H 0.337 3.199 0.718
H -1.392 3.004 0.929

Transition state (Å), 155 kJ/mol above it:
C -0.530 0.629 0.291
C -0.264 -0.326 1.324
C 0.217 -1.430 0.678
C 0.599 -0.921 -0.607
N 0.430 -1.670 -1.765
C -0.269 2.102 0.461
H -1.304 0.358 -0.413
H -0.331 -0.142 2.391
H 0.251 -2.469 0.981
H 1.433 -0.235 -0.646
H 0.751 -1.247 -2.618
H -0.467 -2.111 -1.870
H -0.127 2.342 1.516
H 0.645 2.407 -0.054
H -1.079 2.717 0.073

Product (Å), at 54 kJ/mol:
C -0.499 0.426 0.013
C -0.708 -0.392 1.274
C 0.188 -1.332 0.947
C 0.589 -0.660 -0.348
N 0.472 -1.470 -1.540
C -0.025 1.856 0.177
H -1.343 0.372 -0.678
H -1.340 -0.238 2.138
H 0.533 -2.241 1.420
H 1.594 -0.233 -0.320
H 0.668 -0.925 -2.369
H -0.471 -1.830 -1.629
H 0.846 1.897 0.832
H 0.253 2.289 -0.786
H -0.802 2.483 0.613

Changing bonds at start, saddle and product (Å; atoms numbered as listed): C1–C4 3.06, 2.12, 1.58


O=C=C=C=COC1CNS1 → O=C=C=C=C/[O+]=C/CN[S-] (ring opening)

Reactant (Å):
O 4.585 1.462 2.918
C 3.507 1.452 2.482
C 2.257 1.484 2.153
C 1.237 1.375 1.391
C 0.136 1.316 0.670
O -0.596 0.155 0.593
C -0.932 -0.181 -0.719
C -1.732 -1.473 -0.818
N -1.010 -2.073 -1.974
S 0.370 -0.977 -1.755
H -0.231 2.180 0.128
H -1.371 0.679 -1.233
H -1.547 -2.073 0.071
H -2.803 -1.366 -0.978
H -1.471 -1.769 -2.826

Transition state (Å), 143 kJ/mol above it:
O 3.964 2.475 2.576
C 2.962 2.277 2.023
C 1.940 2.077 1.251
C 0.706 1.825 1.032
C -0.560 1.588 0.754
O -1.060 0.298 0.650
C -0.546 -0.464 -0.349
C -1.244 -1.765 -0.572
N -0.776 -2.227 -1.859
S 0.853 -2.528 -1.838
H -1.290 2.377 0.666
H -0.129 0.071 -1.195
H -0.982 -2.514 0.175
H -2.331 -1.627 -0.569
H -1.106 -1.674 -2.641

Product (Å), at 120 kJ/mol:
O 3.669 3.081 1.841
C 2.640 2.747 1.409
C 1.574 2.393 0.770
C 0.367 2.013 0.587
C -0.876 1.654 0.322
O -1.320 0.361 0.216
C -0.395 -0.638 0.249
C -0.911 -1.967 -0.134
N -0.580 -2.144 -1.546
S 0.622 -3.108 -2.094
H -1.664 2.378 0.198
H 0.630 -0.365 0.032
H -0.435 -2.780 0.407
H -1.990 -2.013 0.010
H -0.928 -1.422 -2.162

Bond lengths, start to saddle to product (Å; atoms in order): C7–S10 1.84, 2.90, 3.55